Calculated relative energies of isomers, kcal/mol (gas phase, electronic energies; best shapes found; ±0.6 kcal/mol)

OC1(O)C#CNCP(Cl)C1 < O=C(O)CP(Cl)CN1C=C1 < OC1(O)CP(Cl)C=[N+]2C[C-]21 < OC1(O)CP(Cl)CN2C=C21
0.0, 11.0, 15.8, 17.7

---

C=CCC(=O)NCS(C)(=O)=O < C=CCC(=O)NC=S(C)(=O)O < C=CCC1(O)NCS(=C)(=O)O1
0.0, 42.7, 56.8

---

C[C@]1([C@H]2[BH2-][NH2+]N2)CO1 < B/C(NN)=C(/C)CO < C[C@]1(CO)B[C@H]1NN < [BH2-]=C(N[NH3+])C(=C)CO
0.0, 1.9, 22.6, 31.3

---

CO/C(C)=C\C#N < CC(=O)C(C)=C=N < COC(C)=C=C=N
0.0, 1.0, 34.4